Calculated reactions, lowest barriers found (electronic energies, gas phase; reactants and products apart; closed-shell steps only; from a machine-learned potential, ±0.6 kcal/mol)

Reactions of CC(C)=COCN

| product | barrier (kcal/mol) | reaction energy (kcal/mol) | kind |
|---|---|---|---|
| C=N.CC(C)C=O | 40.1 | 11.7 |  |
| C/C=C(\C)OCN | 138.0 | 2.3 |  |

---

Reactions of CC1NN1CP.CCSC(F)=S

| product | barrier (kcal/mol) | reaction energy (kcal/mol) | kind |
|---|---|---|---|
| CCS[C@@H](F)SPCN1N[C@@H]1C | 51.1 | -20.5 | addition |
| CCS[C@@](F)(S)PCN1N[C@H]1C | 56.9 | -9.7 | addition |
| CCS[C@@H](F)SN1[C@H](C)N1CP | 60.5 | 4.0 | addition |
| CC1NN1CPF.CCSC=S | 62.3 | -12.9 |  |

---

Reactions of CC(C)C(N)(O)CC=O

| product | barrier (kcal/mol) | reaction energy (kcal/mol) | kind |
|---|---|---|---|
| C=CO.CC(C)C(N)=O | 29.4 | 5.7 |  |
| CC(C)C(=O)CC=O.N | 40.8 | 7.6 | loss of ammonia |
| CC(C)C(=N)CC=O.O | 51.7 | 12.5 | loss of water |
| CC(C)/C(N)=C\C=O.O | 53.7 | 8.6 | loss of water |
| CC(C)C(N)=O.CC=O | 56.3 | -3.6 | loss of acetaldehyde |

---

Reactions of CS(=O)(=O)CC(N)(O)O

| product | barrier (kcal/mol) | reaction energy (kcal/mol) | kind |
|---|---|---|---|
| CS(=O)(=O)CC(=O)O.N | 34.3 | 0.5 | loss of ammonia |
| CS(=O)(=O)CC(N)=O.O | 37.3 | -3.8 | loss of water |
| C=S(C)(=O)O.NC(=O)O | 41.8 | 37.5 |  |
| C=S(=O)(O)CC(N)(O)O | 65.3 | 40.5 | [1,3] hydrogen shift |
| CS(=O)(O)=CC(N)(O)O | 66.2 | 47.2 | [1,3] hydrogen shift |